Isomers by computed energy, kcal/mol (gas phase, electronic energies; best shapes found)

ClC1CCCNC1 < ClC1CCNCC1 < C[C@H]1C[C@H](Cl)CN1 < C=CCC(Cl)CN < C=NCC(Cl)CC
0.0, 0.5 ± 0.5, 3.9 ± 0.5, 16.1 ± 0.5, 16.4 ± 0.5

C/C(Br)=C/C=C(/N)C=N < C=C(Br)/C=C/C(N)=C/N < C=C(Br)C/C=C(/N)C=N < C=C(Br)[C@H]1CC(=N)[C@@H]1N < C=C(Br)[C@H]1C=C(N)[C@@H]1N < C=C(Br)[C@H]1C[C@]2(N)N[C@H]12 < C=C(Br)C(C=C=N)[CH-][NH3+]
0.0, 3.6 ± 0.6, 4.9 ± 0.6, 11.7 ± 0.6, 14.2 ± 0.6, 28.9 ± 0.6, 79.9 ± 0.6

C[C@H]1CN=C[C@@H]1C1CCC1 < C=CCC(C=N)C1CCC1 < C=CCN/C=C\C1CCC1
0.0, 17.2 ± 0.7, 25.5 ± 0.7

C[C@H](O)CC#C[C@H]1ONCS1 < CC(O)CC=C=CSCN=O < CC(O)CC#C/C=[S+]/CN[O-]
0.0, 14.3 ± 0.8, 38.2 ± 2.1

CC(C)C1CC=CNC1 < CC(C)[C@H]1C=NC[C@H]1C < C=CCC(C=N)C(C)C < C=CC/N=C/CC(C)C < C=CCN/C=C/C(C)C
0.0, 0.7 ± 0.6, 15.5 ± 0.6, 18.0 ± 0.6, 21.5 ± 0.6

C=NC(C)/C=N/N=C(/N)NO < C=NN(C/N=C\C)/C(N)=N\O < C=NC(C)C/N=N\C(N)=N/O < C=NC(C)CN/N=C(/N)N=O < C=NC(C)C/N=N\C(=N)NO
0.0, 8.2 ± 0.8, 14.9 ± 0.8, 17.6 ± 0.8, 18.1 ± 0.8